Isomers, calculated energies in eV (gas phase, electronic energies; best shapes found; ±0.02 eV)

CC/C(=C/S)C(C)=N < CC[C@@]12CS[C@]1(C)N2 < CCC1(CS)N=C1C
0.00, 0.67, 0.88